Calculated barriers (gas phase, no zero-point energy; relative to separate molecules; closed-shell steps only)

Start: C[C@]12CO[C@H]1SN2
  C=C(C)NSC=O   barrier 35.9 ± 2.1 kcal/mol
  CC(=N)COC=S   barrier 37.1 ± 2.1 kcal/mol

---

Start: CC#CC/C(=N/O)C(=O)O
  CC#CCC1=NOC1(O)O   barrier 52.4 ± 0.7 kcal/mol

---

Start: FC1OC=C1Br
  O=C/C(Br)=C/F   barrier 21.9 ± 0.5 kcal/mol
  C#CBr.O=CF   barrier 59.7 ± 0.4 kcal/mol
  FC1=[O+][CH-]C1Br   barrier 73.1 ± 0.4 kcal/mol
  FC1O/C1=C/Br   barrier 75.6 ± 0.4 kcal/mol

---

Start: C=C=C1BNC1.C[C@H]1N[C@H](N)P1
  C=C([C@H]1BNC1)P1[C@@H](C)N[C@@H]1N   barrier 61.3 ± 0.9 kcal/mol

---

Start: C=C=C(/C=C/C)OOO
  C#C/C(=C\CC)OOO   barrier 46.4 ± 0.4 kcal/mol

---

Start: CCNC#CC(Br)SC
  C=S.CCNC=C=CBr   barrier 43.7 ± 0.6 kcal/mol
  C=C.CSC(Br)C=C=N   barrier 48.1 ± 0.7 kcal/mol
  CCN=C=C=C(Br)SC.[H][H]   barrier 87.8 ± 0.7 kcal/mol

---

Start: CCC1BN(C)OC1=O
  C=[N+]1[BH2-]C(CC)C(=O)O1   barrier 55.2 ± 0.6 kcal/mol
  C=C.CN1BC=C(O)O1   barrier 59.9 ± 0.6 kcal/mol
  CCC(BN(C)O)=C=O   barrier 61.9 ± 0.6 kcal/mol
  C=NBC(CC)C(=O)O   barrier 66.2 ± 0.6 kcal/mol
  CCC1=C(O)ON(C)B1   barrier 75.5 ± 0.6 kcal/mol
  CN1BC(C=O)CCO1   barrier 97.4 ± 2.1 kcal/mol

---

Start: COCC/C(C)=N/O
  COCC/C(C)=[NH+]/[O-]   barrier 56.0 ± 0.6 kcal/mol
  C=C/C(C)=N/O.CO   barrier 64.4 ± 0.6 kcal/mol
  COC/C=C(\C)NO   barrier 67.6 ± 0.6 kcal/mol
  C.COCCC#[N+][O-]   barrier 77.5 ± 0.6 kcal/mol
  COCCC(C)N=O   barrier 83.9 ± 0.6 kcal/mol
  C.C/C(CC=O)=N\O   barrier 89.5 ± 2.1 kcal/mol
  C=O.CC/C(C)=N/O   barrier 90.1 ± 2.1 kcal/mol